Calculated reaction energies (electronic energies, gas phase; products apart; closed-shell steps only)

Reactant: C#CNCCl
Product: C#CN=C.Cl
Reaction energy: 0.74 ± 0.02 eV

Reactant: C#CNCCl
Product: C=[C-]/[NH+]=C/Cl
Reaction energy: 1.38 ± 0.02 eV

Reactant: C#CNCCl
Product: N=C=CCCl
Reaction energy: -0.78 ± 0.02 eV

Reactant: C#CNCCl
Product: C=C=NCCl
Reaction energy: -0.59 ± 0.02 eV


Reactant: C=C(C)CNCC(C)S
Product: C=CCNCC(=C)C.S
Reaction energy: 1.02 ± 0.03 eV

Reactant: C=C(C)CNCC(C)S
Product: C=C(C)CNC.CC=S
Reaction energy: 1.06 ± 0.03 eV

Reactant: C=C(C)CNCC(C)S
Product: C.C=C(C)CNCC=S
Reaction energy: 0.95 ± 0.03 eV

Reactant: C=C(C)CNCC(C)S
Product: C=C(C)CNCCCS
Reaction energy: 0.14 ± 0.03 eV


Reactant: N[C@@]12C[C@@]1(F)C2
Product: C=C(F)C[C]N
Reaction energy: -0.21 ± 0.02 eV

Reactant: N[C@@]12C[C@@]1(F)C2
Product: C=C(N)C(=C)F
Reaction energy: -1.79 ± 0.02 eV

Reactant: N[C@@]12C[C@@]1(F)C2
Product: NC1=CC(F)=C1.[H][H]
Reaction energy: 1.60 ± 0.02 eV

Reactant: N[C@@]12C[C@@]1(F)C2
Product: F.NC12C=C1C2
Reaction energy: 0.94 ± 0.02 eV

Reactant: N[C@@]12C[C@@]1(F)C2
Product: CC1(F)CC1=N
Reaction energy: -0.79 ± 0.02 eV


Reactant: OC[C@H]1CS[C@H](O)[C@@]1(F)CBr
Product: O=C[C@@](F)(CBr)[C@@H](CO)CS
Reaction energy: 0.51 ± 0.03 eV

Reactant: OC[C@H]1CS[C@H](O)[C@@]1(F)CBr
Product: F.OC[C@H]1CS[C@H](O)/C1=C/Br
Reaction energy: 0.61 ± 0.03 eV

Reactant: OC[C@H]1CS[C@H](O)[C@@]1(F)CBr
Product: F.OCC1=C(CBr)C(O)SC1
Reaction energy: 0.38 ± 0.03 eV

Reactant: OC[C@H]1CS[C@H](O)[C@@]1(F)CBr
Product: C=O.O[C@H]1SCC[C@]1(F)CBr
Reaction energy: 0.70 ± 0.03 eV


Reactant: O=NC(=C=S)C1(Br)CO1
Product: O=C1CON=C1C(=S)Br
Reaction energy: -2.15 ± 0.03 eV

Reactant: O=NC(=C=S)C1(Br)CO1
Product: O=NC1=C(Br)COC1=S
Reaction energy: -1.37 ± 0.09 eV

Reactant: O=NC(=C=S)C1(Br)CO1
Product: O=NC(=C=S)C(=O)CBr
Reaction energy: -1.24 ± 0.03 eV

Reactant: O=NC(=C=S)C1(Br)CO1
Product: O=NC1=C(Br)OCC1=S
Reaction energy: -1.22 ± 0.03 eV

Reactant: O=NC(=C=S)C1(Br)CO1
Product: O=C/C(Br)=C(\C=S)N=O
Reaction energy: -0.69 ± 0.03 eV

Reactant: O=NC(=C=S)C1(Br)CO1
Product: O=NC#CSCC(=O)Br
Reaction energy: -0.26 ± 0.03 eV

Reactant: O=NC(=C=S)C1(Br)CO1
Product: O=NCOC(Br)=C=C=S
Reaction energy: 0.28 ± 0.03 eV


Reactant: C[C@H]([C@@H](F)Cl)C(C)(C)N
Product: C/C(=C\F)C(C)(C)N.Cl
Reaction energy: 0.73 ± 0.03 eV

Reactant: C[C@H]([C@@H](F)Cl)C(C)(C)N
Product: C/C(=C/Cl)C(C)(C)N.F
Reaction energy: 0.61 ± 0.03 eV

Reactant: C[C@H]([C@@H](F)Cl)C(C)(C)N
Product: C.CC(=N)[C@H](C)[C@@H](F)Cl
Reaction energy: 0.53 ± 0.03 eV

Reactant: C[C@H]([C@@H](F)Cl)C(C)(C)N
Product: C[C@@H](N)C(C)(C)[C@@H](F)Cl
Reaction energy: -0.06 ± 0.03 eV


Reactant: C=C(O[SiH3])C(C)(C)O
Product: C=C1O[SiH2]OC1(C)C.[H][H]
Reaction energy: -0.58 ± 0.02 eV

Reactant: C=C(O[SiH3])C(C)(C)O
Product: CC(C)(O)C(=O)C[SiH3]
Reaction energy: 0.35 ± 0.02 eV

Reactant: C=C(O[SiH3])C(C)(C)O
Product: CC1(C)OC1(C)O[SiH3]
Reaction energy: 0.17 ± 0.02 eV

Reactant: C=C(O[SiH3])C(C)(C)O
Product: C=C(C)C(=C)O[SiH3].O
Reaction energy: 0.55 ± 0.02 eV

Reactant: C=C(O[SiH3])C(C)(C)O
Product: C=C1O[SiH2]CC1(C)O.[H][H]
Reaction energy: 0.52 ± 0.02 eV

Reactant: C=C(O[SiH3])C(C)(C)O
Product: C=CC(C)(C)O.O=[SiH2]
Reaction energy: 1.36 ± 0.02 eV

Reactant: C=C(O[SiH3])C(C)(C)O
Product: C#CC(C)(C)O.O[SiH3]
Reaction energy: 1.41 ± 0.02 eV

Reactant: C=C(O[SiH3])C(C)(C)O
Product: C.C=C(O[SiH3])C(C)=O
Reaction energy: 0.26 ± 0.02 eV


Reactant: COC(S)(CS)NN
Product: COC([S-])(CS)[NH2+]N
Reaction energy: 0.48 ± 0.02 eV

Reactant: COC(S)(CS)NN
Product: CO.NNC(=S)CS
Reaction energy: 0.00 ± 0.02 eV

Reactant: COC(S)(CS)NN
Product: CO.N/N=C(\S)CS
Reaction energy: 0.19 ± 0.02 eV